Computed reactions, easiest found (gas phase, no zero-point energy; relative to separate molecules)

Reactant: C/N=C/S(C)=O.C1=CCC=C1
Product: CN(CS(C)=O)C1C=CC=C1
Barrier: 1.64 ± 0.04 eV
Reaction energy: -0.56 ± 0.03 eV

Reactant: C/N=C/S(C)=O.C1=CCC=C1
Product: CS(=O)/C=N/CC1C=CCC1
Barrier: 2.08 ± 0.09 eV
Reaction energy: -0.90 ± 0.03 eV

Reactant: C/N=C/S(C)=O.C1=CCC=C1
Product: CN1[CH-][S+](C)OC2CC=CC21
Barrier: 2.62 ± 0.04 eV
Reaction energy: 0.50 ± 0.03 eV

---

Reactant: C/N=C/N(C)C.C1=CCC=C1
Product: C=N[C@@H]([C@H]1C=CCC1)N(C)C
Barrier: 1.65 ± 0.03 eV
Reaction energy: -0.35 ± 0.03 eV

Reactant: C/N=C/N(C)C.C1=CCC=C1
Product: C=N[C@@H]([C@@H]1C=CCC1)N(C)C
Barrier: 1.75 ± 0.03 eV
Reaction energy: -0.37 ± 0.03 eV

---

Reactant: C1=CCC=C1.C=NCC(C)=O
Product: CC(=O)CN1C[C@@H]2C=C[C@H]1C2
Barrier: 1.01 ± 0.03 eV
Reaction energy: -0.80 ± 0.03 eV

Reactant: C1=CCC=C1.C=NCC(C)=O
Product: C=NC[C@@]1(C)O[C@@H]2C=C[C@H]1C2
Barrier: 1.06 ± 0.03 eV
Reaction energy: -0.29 ± 0.03 eV

Reactant: C1=CCC=C1.C=NCC(C)=O
Product: CC(=O)/C=N\CC1CC=CC1
Barrier: 1.20 ± 0.03 eV
Reaction energy: -0.77 ± 0.03 eV

Reactant: C1=CCC=C1.C=NCC(C)=O
Product: C=N/C=C(\C)OC1C=CCC1
Barrier: 1.60 ± 0.03 eV
Reaction energy: -0.29 ± 0.03 eV

Reactant: C1=CCC=C1.C=NCC(C)=O
Product: C=NCC(C)OC1C=CC=C1
Barrier: 2.12 ± 0.04 eV
Reaction energy: 0.12 ± 0.03 eV